Calculated reactions, lowest barriers found (gas phase, no zero-point energy; reactants and products apart; ±0.6 kcal/mol)

C/C=N/CON.N/C(F)=C/CO
1. C[C@H](NCON)[C@@H](CO)C(=N)F; ΔE = -27.4 kcal/mol; barrier 18.3 kcal/mol

---

N/C=C\OB(N)C(=O)F
1. N/C=C\OB(N)F.[C-]#[O+]; ΔE = -26.1 kcal/mol; barrier 21.6 kcal/mol
2. F.N=[B-](C#[O+])O/C=C\N; ΔE = 57.2 kcal/mol; barrier 43.8 kcal/mol
3. N=[B-](/[O+]=C/CN)C(=O)F; ΔE = 54.3 kcal/mol; barrier 71.5 kcal/mol
4. N/C=C\OB1NC1(O)F; ΔE = 54.4 kcal/mol; barrier 71.6 kcal/mol
5. N=C[C@H]1OB(N)[C@H](F)O1; ΔE = 11.5 kcal/mol; barrier 75.2 kcal/mol

---

N#C/C(O)=C1/NCO1
1. C=[NH+]/C([O-])=C(\O)C#N; ΔE = -2.6 kcal/mol; barrier 31.7 kcal/mol
2. C=N/C(O)=C(\O)C#N; ΔE = -19.4 kcal/mol; barrier 88.3 kcal/mol

---

C/C(CO)=N\N=O
1. C=C(CO)/N=N\O; ΔE = 0.8 kcal/mol; barrier 35.0 kcal/mol

---

B/C=C(\C)C(C)CCS
1. BC[C@]1(C)SCC[C@H]1C; ΔE = -13.7 kcal/mol; barrier 42.0 kcal/mol
2. BC[C@]1(C)[C@@H](C)C[C@@H]1S; ΔE = 7.1 kcal/mol; barrier 74.9 kcal/mol
3. B/C=C(\C)C(C)C.C=S; ΔE = 27.2 kcal/mol; barrier 83.5 kcal/mol

---

C=C=C(CC)C(N)S
1. C=C=C(CC)C([NH3+])[S-]; ΔE = 19.5 kcal/mol; barrier 33.7 kcal/mol
2. CC#CCC.NC=S; ΔE = 5.0 kcal/mol; barrier 37.9 kcal/mol
3. C=C=C(C=N)CC.S; ΔE = 13.2 kcal/mol; barrier 38.3 kcal/mol
4. CC#CCC.N=CS; ΔE = 16.1 kcal/mol; barrier 49.9 kcal/mol
5. C=C.CC#CC(N)S; ΔE = 29.1 kcal/mol; barrier 58.1 kcal/mol
6. C=C=CCC.NC=S; ΔE = 8.5 kcal/mol; barrier 67.4 kcal/mol
7. C=C=CCC.N=CS; ΔE = 19.6 kcal/mol; barrier 98.7 kcal/mol